Isomers, calculated energies in kcal/mol (electronic energies, gas phase; best shapes found; machine-learned potential, ±0.6 kcal/mol)

| isomer | energy |
|---|---|
| C[C@H](S)[C@H](PO)C(=O)Br | 0.0 |
| C[C@H](S)[C@@H](Br)C(=O)PO | 9.2 |
| C[C@H](S)[C@@H](Br)[C@@H](O)P=O | 13.5 |
| C[C@@H]1S[C@](O)(PO)[C@@H]1Br | 13.6 |
| C[C@H](S)[C@@H](Br)/C(O)=P\O | 15.7 |
| CC(S)/C(Br)=C(/O)PO | 16.2 |